Lowest calculated barriers found (gas phase, no zero-point energy; products apart; from a machine-learned potential, ±3 kJ/mol)

C/C(=N/CB(N)S)C(C)F

| product | barrier (kJ/mol) | reaction energy (kJ/mol) | kind |
|---|---|---|---|
| C/C(=[NH+]/CB(N)[S-])C(C)F | 71 | 52 | [1,4] hydrogen shift |
| C/C=C(C)\N=C\B(N)S.F | 314 | 49 | loss of hydrogen fluoride |

C[C@@H](C#CO)[C@H](N)O

| product | barrier (kJ/mol) | reaction energy (kJ/mol) | kind |
|---|---|---|---|
| CC(C#CO)C=O.N | 168 | 51 | loss of ammonia |
| C[C@H]1C(=C(O)O)[C@H]1N | 212 | -24 |  |
| CC=C=CO.N=CO | 224 | 20 |  |
| CC(C#CO)C=N.O | 246 | 62 | loss of water |
| C[C@@H](C=C=O)[C@H](N)O | 256 | -128 |  |

CN1C2=C(F)CNC1SC2

| product | barrier (kJ/mol) | reaction energy (kJ/mol) | kind |
|---|---|---|---|
| C=C(F)/C(CSC=N)=N\C | 155 | -42 |  |
| C[C@@]1(F)CN[C@H]2N=C1CS2 | 305 | -17 | [1,3] shift of a group |

CO[C@@]1(F)C=C[C@@H](C)C1

| product | barrier (kJ/mol) | reaction energy (kJ/mol) | kind |
|---|---|---|---|
| COC1=CC(C)C=C1.F | 195 | 61 | loss of hydrogen fluoride |
| COC1=CC=C(C)C1.F | 195 | 55 | loss of hydrogen fluoride |
| C=O.CC1CC=C(F)C1 | 241 | 84 | loss of formaldehyde |
| CO[C@]12C[C@H](C)[C@H]1[C@H]2F | 242 | 159 |  |
| CO[C@@H]1C=C(F)C[C@@H]1C | 300 | 37 | [1,3] shift of a group |
| CO[C@@]1(F)C[C@H]2C[C@H]2C1 | 354 | 31 |  |